Calculated reaction path (gas phase, electronic energies; ±0.6 kcal/mol)

C/C(=C\CO)C(C)S → C/C=C(/C)C(S)CO ([1,3] shift of a group)

20
reactant, positions in Å
C 1.9 -0.3 -0.3
C 0.4 -0.0 0.0
C -0.5 -0.9 0.1
C -0.4 -2.4 -0.1
O -1.2 -2.9 -1.2
C 0.1 1.5 0.3
C -1.2 1.7 1.0
S 0.1 2.2 -1.4
H 2.5 -0.2 0.7
H 2.2 0.4 -1.0
H 2.0 -1.3 -0.6
H -1.6 -0.6 0.3
H 0.7 -2.7 -0.3
H -0.7 -3.0 0.8
H -1.0 -2.3 -1.9
H 0.9 1.9 0.8
H -2.1 1.4 0.5
H -1.2 1.2 2.0
H -1.3 2.8 1.2
H 0.1 3.5 -1.0

20
transition state, 46.2 kcal/mol above the reactant
C 1.9 -0.5 0.3
C 0.5 -0.1 0.6
C -0.5 -0.8 -0.1
C -0.4 -1.9 -1.0
O -1.3 -1.9 -2.1
C 0.2 1.1 1.1
C -1.1 1.6 1.7
S -0.2 1.5 -1.4
H 2.6 0.0 1.0
H 2.2 -0.3 -0.7
H 2.1 -1.6 0.5
H -1.6 -0.5 0.1
H 0.7 -2.0 -1.4
H -0.6 -2.9 -0.5
H -1.2 -1.0 -2.5
H 1.1 1.7 1.4
H -1.9 1.2 1.1
H -1.1 1.4 2.7
H -1.1 2.7 1.5
H -0.5 2.4 -2.5

20
product, -1.7 kcal/mol relative to the reactant
C 2.1 0.3 -0.1
C 0.7 0.4 0.3
C -0.4 0.1 -0.7
C -0.5 -1.4 -0.9
O -1.5 -1.8 -1.9
C 0.3 0.7 1.6
C -1.1 0.8 2.1
S 0.1 0.8 -2.3
H 2.7 0.4 0.8
H 2.4 1.0 -0.8
H 2.3 -0.7 -0.5
H -1.3 0.5 -0.5
H 0.4 -1.9 -1.1
H -0.9 -1.8 0.1
H -1.1 -1.5 -2.7
H 1.1 0.9 2.3
H -1.9 0.7 1.4
H -1.2 0.1 2.9
H -1.2 1.8 2.6
H -1.1 1.0 -2.8

Changing bonds at start, saddle and product (Å; atoms numbered as listed): C6–S8 1.84, 2.66, 3.92; C3–S8 3.56, 2.67, 1.84